Calculated barriers for different R in [R]C(C)=N with phosphine (addition) (electronic energies, gas phase; relative to separate molecules; lowest routes found; ±2 kJ/mol)

R = cyclopropyl: CC(=N)C1CC1.P → CC(N)(P)C1CC1

| R | barrier relative to R = H (kJ/mol) | reaction energy (kJ/mol) |
|---|---|---|
| H | 0 | -73 |
| hydroxymethyl | 4 | -59 |
| acetamido | -6 | -45 |
| cyanomethyl | 22 | -70 |
| cyclopropyl | 11 | -57 |
| dihydroxyboryl | 10 | -62 |
| difluoromethyl | 20 | -76 |
(R = H: 153 kJ/mol)